Lowest calculated barriers found (gas phase, no zero-point energy; reactants and products apart; closed-shell steps only)

Reactions of C=C=C(O)C(C)(C)F

| product | barrier (kJ/mol) | reaction energy (kJ/mol) |
|---|---|---|
| C=CC(=O)C(C)(C)F | 201 ± 2 | -105 ± 2 |
| C#CC(O)=C(C)C.F | 262 ± 3 | 50 ± 2 |
| CC(C)(F)C#CCO | 296 ± 2 | 19 ± 2 |
| C#CC(=O)C(C)(C)F.[H][H] | 313 ± 2 | 117 ± 2 |

* * *

Reactions of C/N=C(\C=N)CN

| product | barrier (kJ/mol) | reaction energy (kJ/mol) |
|---|---|---|
| C=N/C(=C\N)CN | 184 ± 2 | -12 ± 2 |
| CN/C(C=N)=C/N | 258 ± 2 | -23 ± 2 |
| C/N=C1/CNC1N | 266 ± 2 | 33 ± 2 |
| C=NC1(CN)CN1 | 274 ± 2 | 57 ± 2 |

* * *

Reactions of C=C(C[SiH3])NO

| product | barrier (kJ/mol) | reaction energy (kJ/mol) |
|---|---|---|
| N=C(CO)C[SiH3] | 197 ± 2 | -166 ± 2 |
| C/C(C[SiH3])=N/O | 217 ± 2 | -69 ± 2 |
| C/C(C[SiH2-])=[NH+]/O | 223 ± 2 | 103 ± 2 |
| OC1(C[SiH3])CN1 | 236 ± 9 | -95 ± 2 |
| C=C(C)NO[SiH3] | 269 ± 2 | -90 ± 2 |
| [CH-]=C(C[SiH3])[NH2+]O | 300 ± 2 | 280 ± 2 |
| C=C=NO.C[SiH3] | 407 ± 2 | 112 ± 2 |

* * *

Reactions of FC([SiH3])S.OP1CC=C1Cl

| product | barrier (kJ/mol) | reaction energy (kJ/mol) |
|---|---|---|
| OP1CC[C@]1(Cl)S[C@@H](F)[SiH3] | 180 ± 9 | -103 ± 3 |
| OP1C[C@H](S[C@@H](F)[SiH3])[C@H]1Cl | 232 ± 3 | -95 ± 3 |

* * *

Reactions of C=C1CC1CN.F[C@H]1C[C@@H]1S

| product | barrier (kJ/mol) | reaction energy (kJ/mol) |
|---|---|---|
| C[C@]1(S[C@H]2C[C@@H]2F)C[C@H]1CN | 199 ± 9 | -157 ± 3 |
| C[C@@]1(S[C@H]2C[C@@H]2F)C[C@H]1CN | 199 ± 3 | -152 ± 3 |

* * *

Reactions of CN(S)CCS.O=C1CNC1=S

| product | barrier (kJ/mol) | reaction energy (kJ/mol) |
|---|---|---|
| CN(CCS)SC(=S)C(=O)CN | 107 ± 4 | -102 ± 4 |
| CN(S)CCSC1(S)NCC1=O | 130 ± 4 | -40 ± 4 |
| CN(S)CCSC(=S)C(=O)CN | 136 ± 4 | -95 ± 4 |
| CNC(=S)C(=O)SCCN(C)S | 187 ± 4 | -159 ± 4 |